Isomers by computed energy, kcal/mol (gas phase, electronic energies; best shapes found; from a machine-learned potential, ±0.7 kcal/mol)

O=C1C=C(Br)SC2CC=C12 < C=C/C(=C\S)C(=O)C#CBr < C/C=C(\C=S)C(=O)C#CBr < O=C(C#CBr)C1=CCC1S < O=C1/C(=C\Br)[C@@]12C=C[C@@H]2S < [O-]/C(C#CBr)=C1/C=CC1[SH2+]
0.0, 31.7, 33.2, 40.7, 55.3, 105.2